Computed reactions and their energies (gas phase, electronic energies; reactants and products apart; closed-shell steps only)

reactant: [BH3-][NH2+]COC
product: BNCOC.[H][H]
reaction energy: +2.5 ± 0.3 kcal/mol

reactant: [BH3-][NH2+]COC
product: BNC.CO
reaction energy: -14.7 ± 0.3 kcal/mol

reactant: CCOC(C)(C)NC(C)N
product: C/C=N/C(C)(C)OCC.N
reaction energy: +12.0 ± 0.7 kcal/mol

reactant: CCOC(C)(C)NC(C)N
product: C=CNC(C)(C)OCC.N
reaction energy: +16.6 ± 0.7 kcal/mol

reactant: CCOC(C)(C)NC(C)N
product: CC=O.C[C-](C)[NH2+]C(C)N
reaction energy: +70.6 ± 0.7 kcal/mol

reactant: CCOC(C)(C)NC(C)N
product: C.CCOC(C)(C)/N=C/N
reaction energy: +7.8 ± 0.7 kcal/mol

reactant: CCOC(C)(C)NC(C)N
product: C.CCO/C(C)=N\C(C)N
reaction energy: +13.6 ± 0.7 kcal/mol

reactant: C1C2[SiH2]N12.N=C=NO
product: N=C=NO[SiH2]N1CC1
reaction energy: -68.8 ± 0.6 kcal/mol

reactant: C/C=C1/[C@H]2C[C@@H]12.C[Si]1(O)CC1=O
product: CC[C@@]1(O[Si@]2(C)CC2=O)[C@@H]2C[C@@H]21
reaction energy: -26.0 ± 0.9 kcal/mol

reactant: C[C@@H]1N[C@@]1(NN(C)P)[C@@H](O)S
product: C[C@@H]1N[C@@]1([NH2+]N(C)[PH-])[C@@H](O)S
reaction energy: +39.0 ± 0.8 kcal/mol

reactant: C[C@@H]1N[C@@]1(NN(C)P)[C@@H](O)S
product: C[C@@H]1N[C@]1(C=O)NN(C)P.S
reaction energy: +10.0 ± 0.8 kcal/mol

reactant: C[C@@H]1N[C@@]1(NN(C)P)[C@@H](O)S
product: C[C@@H]1N[C@@H]1NN(C)P.OC=S
reaction energy: +15.0 ± 0.8 kcal/mol

reactant: C/C=N\N.C=C(Cl)N(C)P
product: CC(C/C(Cl)=[N+](\C)P)[N-]N
reaction energy: +28.5 ± 2.1 kcal/mol

reactant: CON(C)C(C)C1=CC1
product: C/N=C(/C)C1=CC1.CO
reaction energy: -21.7 ± 0.6 kcal/mol

reactant: CON(C)C(C)C1=CC1
product: CC=C=C(C)N(C)OC
reaction energy: -22.2 ± 0.6 kcal/mol

reactant: CON(C)C(C)C1=CC1
product: COC(C1=CC1)N(C)C
reaction energy: -24.0 ± 0.6 kcal/mol

reactant: CN1C[C@@](C)(ON)[C@H](Br)O1
product: C=NC[C@@](C)(ON)[C@@H](O)Br
reaction energy: -29.5 ± 0.7 kcal/mol